Computed reactant, transition state and product (gas phase, electronic energies; ±0.7 kcal/mol)

CCCN1N=C=CCC1O → C=CC#N.CCC/N=C/O (retro-[4+2] cycloaddition)

Reactant (Å):
C -2.05 1.75 -1.75
C -0.85 1.05 -1.14
C -1.09 0.72 0.32
N 0.03 0.06 1.00
N 1.15 0.91 1.01
C 2.17 0.29 1.44
C 2.66 -0.91 1.20
C 1.79 -1.52 0.11
C 0.34 -1.31 0.57
O 0.07 -2.22 1.62
H -1.88 1.99 -2.80
H -2.94 1.13 -1.69
H -2.27 2.69 -1.23
H 0.03 1.69 -1.21
H -0.63 0.14 -1.70
H -1.31 1.63 0.88
H -1.95 0.06 0.43
H 3.33 -1.47 1.83
H 1.96 -2.59 0.01
H 1.95 -1.04 -0.86
H -0.34 -1.54 -0.26
H -0.24 -1.69 2.35

Transition state (Å), 10.9 kcal/mol above it:
C -1.69 1.69 -1.91
C -0.70 0.84 -1.12
C -1.19 0.65 0.31
N -0.36 -0.10 1.24
N 1.10 1.21 1.38
C 2.04 0.46 1.37
C 2.53 -0.75 1.04
C 1.61 -1.32 0.03
C 0.17 -1.32 0.77
O 0.32 -2.22 1.85
H -1.35 1.83 -2.94
H -2.67 1.22 -1.95
H -1.80 2.67 -1.46
H 0.28 1.32 -1.10
H -0.58 -0.13 -1.62
H -1.36 1.62 0.76
H -2.16 0.13 0.29
H 3.13 -1.34 1.71
H 1.84 -2.35 -0.23
H 1.51 -0.72 -0.86
H -0.52 -1.73 0.02
H -0.20 -1.84 2.56

Product (Å), at -49.6 kcal/mol:
C -2.19 1.32 -1.47
C -1.47 0.16 -0.81
C -1.58 0.26 0.71
N -0.88 -0.73 1.51
N 1.22 2.20 0.45
C 1.84 1.22 0.45
C 2.59 0.00 0.45
C 3.43 -0.30 -0.55
C -0.25 -1.67 0.96
O 0.42 -2.59 1.68
H -2.14 1.25 -2.55
H -3.24 1.35 -1.18
H -1.74 2.27 -1.17
H -0.42 0.17 -1.10
H -1.89 -0.79 -1.15
H -1.21 1.24 1.02
H -2.64 0.22 1.00
H 2.44 -0.66 1.29
H 3.98 -1.23 -0.53
H 3.57 0.36 -1.38
H -0.14 -1.85 -0.11
H 0.25 -2.37 2.61

Changing bonds at start, saddle and product (Å; atoms numbered as listed): N4–N5 1.41, 1.97, 3.76; C8–C9 1.54, 1.61, 4.20